Lowest calculated barriers found (gas phase, no zero-point energy; reactants and products apart; closed-shell steps only; from a machine-learned potential)

**C=C(C)C(N)=O.C=C([SiH3])SN**

| product | barrier (kcal/mol) | reaction energy (kcal/mol) |
|---|---|---|
| C=C(C/C(C)=C(\N)O[SiH3])SN | 64.0 ± 0.8 | -20.5 ± 0.8 |

**C=CN/C(C)=C(\N)CCC**

| product | barrier (kcal/mol) | reaction energy (kcal/mol) |
|---|---|---|
| CCCC(=N)[C@@]1(C)N[C@H]1C | 41.0 ± 0.7 | 2.0 ± 0.7 |
| C=C/N=C(\C)C(N)CCC | 66.1 ± 0.7 | 0.1 ± 0.7 |

**C=C(C)/C(=C/N)C(C)CC=S**

| product | barrier (kcal/mol) | reaction energy (kcal/mol) |
|---|---|---|
| CC1=C2[C@@H](C)C[C@@H](C1)S[C@@H]2N | 36.3 ± 0.8 | 19.6 ± 0.8 |

**CC(=O)C(=O)F.O=C(F)S**

| product | barrier (kcal/mol) | reaction energy (kcal/mol) |
|---|---|---|
| CC(=O)C(O)(F)OC(F)=S | 18.9 ± 0.7 | 6.4 ± 0.7 |
| CC(S)(OC(=O)F)C(=O)F | 41.4 ± 0.7 | -14.2 ± 0.7 |
| CC(=O)C(=O)OC(F)(F)S | 45.9 ± 0.8 | 1.5 ± 0.7 |

**C=C1OC=C(C#CC)C1(O)F**

| product | barrier (kcal/mol) | reaction energy (kcal/mol) |
|---|---|---|
| C=C1OC=C(C#CC)C1=O.F | 34.5 ± 0.8 | 0.1 ± 0.8 |
| C=C(OC=C=C=CC)C(=O)F | 47.9 ± 0.8 | 15.2 ± 0.8 |
| CC#CC1=CO[C@@]2(C)O[C@@]12F | 53.5 ± 0.8 | 10.5 ± 0.8 |
| C=C=C=C1COC(=C)C1(O)F | 78.0 ± 0.8 | 17.9 ± 0.8 |
| C=CO/C=C(/C#CC)C(=O)F | 78.2 ± 0.8 | 2.8 ± 0.8 |

**CC[C@@]1(F)S[C@@H]1C**

| product | barrier (kcal/mol) | reaction energy (kcal/mol) |
|---|---|---|
| CC/C(F)=C(/C)S | 51.9 ± 2.1 | 2.5 ± 0.5 |
| C/C=C(\F)C(C)S | 58.3 ± 0.5 | 3.8 ± 0.5 |
| C=CC(F)(S)CC | 59.0 ± 0.5 | 5.4 ± 0.5 |
| C/C=C(/F)C(C)S | 59.3 ± 0.5 | 5.2 ± 0.5 |
| CCC(=S)C(C)F | 62.1 ± 0.5 | 1.2 ± 0.5 |
| C/C=C1/SC1C.F | 64.7 ± 0.5 | 20.8 ± 0.5 |